[1,3] hydrogen shift, calculated (gas phase, no zero-point energy; closed-shell steps only; ±0.6 kcal/mol)

(reaction energy; kcal/mol)
- CC1(F)CPOCC1=N → CC1(F)CPOC=C1N: 0.1
- FC1=N[C@@]2(S)C[C@H]2S1 → FC1=[NH+][C@@]2([S-])C[C@H]2S1: 28.8
- CC(C)C(=O)SCO → CC(C)=C(O)SCO: 19.1
- CCC(=N)[C@@H](C)O[C@@H](C)N → CC/C(N)=C(/C)OC(C)N: 2.7
- CC(C)(Cl)C(N)[SiH2]F → CC(C)(Cl)C([NH3+])[SiH-]F: 40.8
- C[C@@]1(N)C[C@@H]1CC(=O)Br → C[C@@]1(N)C[C@@H]1/C=C(\O)Br: 20.5
- C=CC(=O)/C(F)=C(\O)Cl → C=C=C(O)/C(F)=C(\O)Cl: 32.9